Computed activation energies (gas phase, electronic energies; closed-shell steps only; from a machine-learned potential)

{"reactant": "CC(=O)N1OCCCNC1O", "reactions_kj_mol": [{"product": "CC(=O)N(C=O)OCCCN", "barrier": 181, "error": 3}, {"product": "CC(=O)N1C=NCCCO1.O", "barrier": 252, "error": 3, "type": "loss of water"}, {"product": "C/C(O)=N\\C(O)NCCC=O", "barrier": 255, "error": 3}]}

---

{"reactant": "N=C(C(F)P)P(N)CN", "reactions_kj_mol": [{"product": "F.N=C(C=P)P(N)CN", "barrier": 232, "error": 3, "type": "loss of hydrogen fluoride"}]}

---

{"reactant": "C[C@@H]1C[N+]([Si@@H](Cl)[BH-]=C=S)=C1S", "reactions_kj_mol": [{"product": "B=C1S[C@@]2(S)[C@H](C)CN2[Si@H]1Cl", "barrier": 13, "error": 3}, {"product": "C=[N+](/C(S)=C/C)[SiH](Cl)[BH-]=C=S", "barrier": 143, "error": 4, "type": "ring opening"}, {"product": "CC1CC2=[S+][BH-]2[SiH](Cl)N=C1S", "barrier": 187, "error": 9}]}

---

{"reactant": "NC(O)C(=C=O)CCl", "reactions_kj_mol": [{"product": "N/C=C(\\CCl)C(=O)O", "barrier": 98, "error": 2, "type": "[1,3] shift of a group"}, {"product": "NC(=O)/C(=C/O)CCl", "barrier": 127, "error": 2, "type": "[1,3] shift of a group"}, {"product": "NC=O.OC#CCCl", "barrier": 161, "error": 3}, {"product": "N.O=C=C(C=O)CCl", "barrier": 162, "error": 2, "type": "loss of ammonia"}, {"product": "NC=O.O=C=CCCl", "barrier": 195, "error": 2}, {"product": "N=CC(=C=O)CCl.O", "barrier": 214, "error": 2, "type": "loss of water"}, {"product": "N[C@@H]1OC(=O)[C@H]1CCl", "barrier": 268, "error": 2}]}

---

{"reactant": "C/N=C(/O)Cl", "reactions_kj_mol": [{"product": "CN=C=O.Cl", "barrier": 101, "error": 1, "type": "loss of hydrogen chloride"}, {"product": "CNC(=O)Cl", "barrier": 147, "error": 2, "type": "[1,3] hydrogen shift"}, {"product": "C=N[C]O.Cl", "barrier": 287, "error": 2, "type": "loss of hydrogen chloride"}, {"product": "C/N=C\\OCl", "barrier": 445, "error": 2}]}

---

{"reactant": "CC(S)=C=C1CC=N1", "reactions_kj_mol": [{"product": "C=CN=C=C=C(C)S", "barrier": 139, "error": 2, "type": "ring opening"}, {"product": "CC([S-])=C=C1CC=[NH+]1", "barrier": 161, "error": 2, "type": "[1,5] hydrogen shift"}, {"product": "CC(=S)/C=C1\\CC=N1", "barrier": 175, "error": 2, "type": "[1,3] hydrogen shift"}, {"product": "CC#CC1=NC(S)C1", "barrier": 259, "error": 2, "type": "[1,5] shift of a group"}, {"product": "C=C(S)/C=C1/CC=N1", "barrier": 262, "error": 2, "type": "[1,3] hydrogen shift"}]}

---

{"reactant": "O=C(Br)/C=N\\CO", "reactions_kj_mol": [{"product": "Br.O=C1C=NCO1", "barrier": 66, "error": 2, "type": "loss of hydrogen bromide"}, {"product": "O=CC(Br)/N=C\\O", "barrier": 148, "error": 2}, {"product": "O/C=N/C=C(\\O)Br", "barrier": 155, "error": 2, "type": "[1,5] hydrogen shift"}, {"product": "OC1(Br)C=NCO1", "barrier": 157, "error": 2}, {"product": "Br.O=C=C/N=C\\O", "barrier": 183, "error": 2, "type": "loss of hydrogen bromide"}, {"product": "C=O.N=CC(=O)Br", "barrier": 205, "error": 2, "type": "loss of formaldehyde"}]}

---

{"reactant": "CCC(CC)(SC)[C@@H]1C[C@H]1C", "reactions_kj_mol": [{"product": "CC/C=C/C(CC)(CC)SC", "barrier": 307, "error": 9}]}